[1,5] hydrogen shift: 15 computed examples (gas phase, no zero-point energy; closed-shell steps only; ±0.6 kcal/mol)

reaction energy, barrier in kcal/mol
- C/N=C(\N=C=C=O)NC → C=[NH+]/C(=N/C)[N-]C=C=O: +12.3, 34.1
- COCC1=C(O)C(C)CC1=N → COCC1=C(N)CC(C)C1=O: -10.3, 89.7
- C#C/C=C(\N)C(=C)O → C=C=CC(=N)C(=C)O: -2.9, 46.0
- CC#C/N=C(/C)N → C=C=C=NC(C)N: +23.6, 90.4
- C/C(=N\CN)C([SiH3])S → C=C([N-]C[NH3+])C([SiH3])S: +38.4, 40.9
- CC(=N)C12O[S+]1[C-]2C → C=C1[S+]2OC12[C-](C)N: +9.2, 37.0
- C=C(C)C(=C/O)/N=C\F → C=C(C)/C(C=O)=N/CF: +2.7, 42.9
- CC#CC(N)(N)/N=C/N → C=C=[C-]C(N)([NH3+])/N=C/N: +45.2, 54.2
- CC1=CN=C2C(=O)CC12 → C=C1C=N[C@@H]2C(=O)C[C@H]12: -11.5, 78.1
- Nc1ccc(CF)cc1 → NC1C=CC(=CF)C=C1: +31.7, 100.1
- CC(C)=C(C)/C(N)=C(/O)C=O → C/C(=C(\N)C(O)=C=O)C(C)C: +25.6, 42.8
- C/C=C(\C#CO)CCl → C=CC(=C=CO)CCl: -5.0, 43.9
- CC(C)(Cl)C/N=N\C=O → CC(C)(Cl)/C=N/N=C\O: -18.9, 30.6
- FCc1ccncc1 → FC=C1C=CNC=C1: +19.1, 102.7
- C/N=C(/C)C1=CC(C)C1=O → C=N/C(C)=C1\CC(C)C1=O: -3.1, 31.8